Computed reactions, easiest found (gas phase, electronic energies; products apart; machine-learned potential, ±0.6 kcal/mol)

{"reactant": "C/C(F)=C/N(C)C(C)N", "reactions_kcal_mol": [{"product": "C/N=C\\C(C)F.CC=N", "reaction_energy": 16, "barrier": 53}, {"product": "CC=N.CN/C=C(/C)F", "reaction_energy": 14, "barrier": 58}, {"product": "C/N=C\\C(C)F.C=CN", "reaction_energy": 19, "barrier": 58}, {"product": "C[C@H](F)[C]N(C)[C@H](C)N", "reaction_energy": 30, "barrier": 67, "type": "[1,2] hydrogen shift"}, {"product": "C=CN(C)/C=C(/C)F.N", "reaction_energy": 14, "barrier": 76, "type": "loss of ammonia"}, {"product": "C=C=CN(C)C(C)N.F", "reaction_energy": 26, "barrier": 79, "type": "loss of hydrogen fluoride"}]}